Easiest calculated reactions found for SCS, by partner (gas phase, electronic energies; reactants and products apart; closed-shell steps only; ±0.4 kcal/mol)

trimethylphosphine: C.CP(C)SCS, barrier 69.8 kcal/mol, ΔE -14.3 kcal/mol
hydrogen cyanide: N=CSCS, barrier 52.2 kcal/mol, ΔE -10.0 kcal/mol
cyclopentadiene: SCSC1C=CCC1, barrier 31.9 kcal/mol, ΔE -18.8 kcal/mol
ethanol: CCSCS.O, barrier 63.5 kcal/mol, ΔE -12.2 kcal/mol
trimethylamine: CNC.CSCS, barrier 63.9 kcal/mol, ΔE -4.0 kcal/mol
methanethiol: S.[CH2-][SH+]SC, barrier 62.9 kcal/mol, ΔE 41.9 kcal/mol
formic acid: OC(O)SCS, barrier 41.1 kcal/mol, ΔE 0.8 kcal/mol